Computed reactions and their energies (gas phase, electronic energies; relative to the pair in contact; products in contact; closed-shell steps only; ±0.8 kcal/mol)

# C=[N+]([O-])[O-].N#CCC(F)(F)F
→ C=[N+]([O-])OCC(F)(F)F.[C-]#N: ΔE 30.9 kcal/mol
→ F[C-](F)F.N#CCC[N+](=O)[O-]: ΔE 24.3 kcal/mol